Calculated reactions, lowest barriers found (gas phase, electronic energies; products apart; closed-shell steps only; machine-learned potential)

**C/N=C(\S)CC(C)O**
  C=C(S)NC.CC=O   ΔE 104 ± 2 kJ/mol, barrier 154 ± 2 kJ/mol  (loss of acetaldehyde)
  CN[C@]1(S)C[C@@H](C)O1   ΔE 70 ± 2 kJ/mol, barrier 225 ± 2 kJ/mol
  CNC(=S)CC(C)O   ΔE -41 ± 2 kJ/mol, barrier 270 ± 2 kJ/mol
  CN/C(S)=C\C(C)O   ΔE 52 ± 2 kJ/mol, barrier 287 ± 2 kJ/mol  ([1,3] hydrogen shift)
  C/C=C/C(S)=N/C.O   ΔE 65 ± 2 kJ/mol, barrier 288 ± 2 kJ/mol  (loss of water)
  C=CC/C(S)=N/C.O   ΔE 77 ± 2 kJ/mol, barrier 316 ± 2 kJ/mol  (loss of water)
  CC(C)O.CN=C=S   ΔE 37 ± 2 kJ/mol, barrier 345 ± 2 kJ/mol
  C/N=C(/C)S.CC=O   ΔE 70 ± 2 kJ/mol, barrier 383 ± 2 kJ/mol  (loss of acetaldehyde)

---

**C=CC(C=O)(CC)CCCP**
  C/C=C(\C=O)CC.C=CCP   ΔE 72 ± 3 kJ/mol, barrier 235 ± 3 kJ/mol
  C=CC1(CC)CCCPOC1   ΔE -67 ± 3 kJ/mol, barrier 281 ± 3 kJ/mol
  C=CC(C=O)(CC)CC.C=P   ΔE 95 ± 3 kJ/mol, barrier 376 ± 9 kJ/mol

---

**C=C1CN=CC1(C)S**
  C=C1C=NC=C1C.S   ΔE 55 ± 2 kJ/mol, barrier 205 ± 2 kJ/mol  (loss of hydrogen sulfide)
  [C-]#[N+]CC(=C)C(C)S   ΔE 76 ± 2 kJ/mol, barrier 316 ± 2 kJ/mol
  C=CC/N=C\C(C)=S   ΔE 94 ± 2 kJ/mol, barrier 319 ± 2 kJ/mol

---

**CC[SiH](Cl)C(C)C**
  CC[SiH]=C(C)C.Cl   ΔE 322 ± 2 kJ/mol, barrier 331 ± 2 kJ/mol  (loss of hydrogen chloride)
  C/C=[SiH]\C(C)C.Cl   ΔE 330 ± 2 kJ/mol, barrier 337 ± 2 kJ/mol  (loss of hydrogen chloride)
  CC[Si@H](C)[C@@H](C)Cl   ΔE 122 ± 2 kJ/mol, barrier 353 ± 2 kJ/mol
  C.C=C[SiH](Cl)CC   ΔE 89 ± 2 kJ/mol, barrier 376 ± 9 kJ/mol  (loss of methane)
  CC[Si](Cl)=C(C)C.[H][H]   ΔE 243 ± 2 kJ/mol, barrier 377 ± 2 kJ/mol  (loss of hydrogen)
  CC[Si@]1(Cl)C[C@H]1C.[H][H]   ΔE 196 ± 2 kJ/mol, barrier 388 ± 2 kJ/mol  (loss of hydrogen)

---

**CC#CC1=CNCN1N**
  CC#CC1=NCN=C1.N   ΔE -103 ± 3 kJ/mol, barrier 183 ± 3 kJ/mol  (loss of ammonia)
  CC=C=C1C=NCN1N   ΔE -30 ± 3 kJ/mol, barrier 367 ± 3 kJ/mol  ([1,5] hydrogen shift)

---

**C[C@H](N=N)[C@](C)(O)[C@H](N)O**
  C/C=N/N.CC(=O)C(N)O   ΔE 29 ± 3 kJ/mol, barrier 187 ± 3 kJ/mol
  C[C@H](N=N)[C@](C)(O)C=O.N   ΔE 49 ± 3 kJ/mol, barrier 196 ± 3 kJ/mol  (loss of ammonia)
  C/C=C(\C)O.N#N.NCO   ΔE -110 ± 3 kJ/mol, barrier 303 ± 3 kJ/mol